Calculated relative energies of isomers, eV (gas phase, electronic energies; best shapes found; machine-learned potential, ±0.02 eV)

C=CCCNC#N < C=NC1=CCCN1 < C1CC2CNC2=N1 < C1CC2CN=C2N1
0.00, 0.07, 0.43, 0.60

---

CNC(C)(C)CC(C)=S < C=C(S)CC(C)(C)NC < CNC(C)(C)/C=C(\C)S
0.00, 0.16, 0.26

---

C=NOC1C=C(O)OC1 < O=NCC1(O)C=CCO1 < O=NCC(=O)/C=C\CO
0.00, 0.39, 0.69

---

CS/C=C(\C)C(C)=O < CSC/C(C)=C\C=O < CS/C=C(\C)CC=O < CS/C=C(\C)C1CO1
0.00, 0.34, 0.45, 1.37